Isomers, calculated energies in kcal/mol (gas phase, electronic energies; best shapes found; machine-learned potential, ±0.6 kcal/mol)

| isomer | energy |
|---|---|
| O=C1CO[C]N1 | 0.0 |
| O=C1N=CC1O | 6.5 |
| O=CC1NC1=O | 9.5 |
| N=COC=C=O | 12.9 |
| O=C1N[C@H]2O[C@@H]12 | 17.0 |
| O=C1N[C]C1O | 28.0 |
| OC1=[NH+][C-]2OC12 | 76.8 |

| isomer | energy |
|---|---|
| CNC1=CCNCB1 | 0.0 |
| CNC1=CC[NH+]=C[BH2-]1 | 4.5 |
| C/[NH+]=C1/CCN2C[BH-]12 | 4.8 |
| C/N=C1\BCNCC1 | 5.1 |
| C/[NH+]=C/[B-]1=CCNC1 | 15.8 |
| CN1[BH-]2C[NH2+]CC=C21 | 40.5 |

| isomer | energy |
|---|---|
| C[C@H]1C(=O)C(=O)[C@@H]1F | 0.0 |
| CC1C=C(C(=O)F)O1 | 0.0 |
| C[C@H]1OC(=C=O)[C@@H]1F | 26.5 |

| isomer | energy |
|---|---|
| CC(=C=C=C(N)Cl)C=S | 0.0 |
| CC(=C=S)C#CC(N)Cl | 3.7 |
| CC1=C([S-])[NH2+]C(Cl)C#C1 | 43.9 |

| isomer | energy |
|---|---|
| COC(=N)/C=N\C(C)Cl | 0.0 |
| CN/C(=C\N=C\Cl)OC | 10.4 |
| C/N=C(/C=N\CCl)OC | 16.0 |

| isomer | energy |
|---|---|
| C1CC(C2CC2)CO1 | 0.0 |
| C=CC(CO)C1CC1 | 7.9 |
| C[C@H]1OC[C@@H]1C1CC1 | 14.0 |
| C[C@H]1OC[C@H]1C1CC1 | 15.0 |